Addition, calculated (electronic energies, gas phase; relative to separate molecules; closed-shell steps only)

(barrier, reaction energy; kJ/mol)
- C=C=C(Cl)NC.F/C=C1\CC=N1 → C=C(/C(Cl)=[NH+]\C)C1C/C(=C\F)[N-]1: 72 ± 4, -13 ± 9
- CS/C(S)=N/Cl.OC(S)C#CP → CSC(=S)N(Cl)/C(=C/P)C(O)S: 112 ± 4, -129 ± 4
- C=C/C=C(/N)Cl.C=C=C=C(Cl)Cl → CC#CC(Cl)(Cl)C/C=C\C(=N)Cl: 113 ± 4, -162 ± 4
- C[SiH2]N1CN1.N#COCO → C[SiH](/N=C/OCO)N1CN1: 117 ± 3, -191 ± 3
- C/C=C/C=C=O.C=C=C=C(P)Br → C=C=C(C(=O)C/C=C/C)C(=P)Br: 122 ± 4, -149 ± 4
- C=C1OC1(C)C.N/N=C(/N)CCl → CC1(C)OC1(C)N(N)C(=N)CCl: 150 ± 4, -127 ± 4
- C#COC(C)=O.CCC1=C(Br)ON1 → C#COC(C)(O)N1OC(Br)=C1CC: 153 ± 4, -31 ± 4
- CNC(C)C#N.NC(N)=C(F)Cl → CN[C@H](C)/C=N/[C@@](F)(Cl)C(=N)N: 169 ± 4, -68 ± 4
- C=NC(=O)F.CC/C(P)=N/P → CC(C/N=C(\O)F)/C(P)=N/P: 184 ± 3, -80 ± 3
- C=C(F)/C=N\C.CC1(Cl)CN1O → C/N=C\[C@](C)(F)ON1C[C@]1(C)Cl: 198 ± 4, -102 ± 4
- C=C=C(O)OC.ON1CCC1Br → CO/C(O)=C\CON1CCC1Br: 210 ± 4, -135 ± 4
- C=CC(=C)OCl.COC(O)CBr → C=C(OCl)[C@H](C)O[C@@H](CBr)OC: 211 ± 4, -59 ± 4
- C=CS/C=C\F.NC1ON1CF → F/C=C\SCCNC1ON1CF: 258 ± 4, -68 ± 4
- C#CCC=C=O.CN(N)C(O)=S → CN(N/C=C/CC=C=O)C(O)=S: 327 ± 4, -138 ± 4